[R]c1ccco1 with phosphine (addition): computed barriers for 18 substituents R (gas phase, electronic energies; relative to separate molecules; closed-shell steps only; lowest routes found)

R = chloromethyl: ClCc1ccco1.P → PC1CC=C(CCl)O1

| R | barrier (kJ/mol) | reaction energy (kJ/mol) |
|---|---|---|
| dimethylamino | 217 ± 3 | -36 ± 3 |
| tert-butyl | 220 ± 3 | -27 ± 3 |
| 4-aminophenyl | 223 ± 4 | -24 ± 4 |
| allyl | 223 ± 3 | -25 ± 3 |
| cyclopropyl | 225 ± 3 | -23 ± 3 |
| cyclobutyl | 225 ± 3 | -25 ± 3 |
| fluoro | 226 ± 2 | -37 ± 2 |
| H | 227 ± 2 | -21 ± 2 |
| chloromethyl | 227 ± 2 | -26 ± 2 |
| silyl | 227 ± 2 | -18 ± 2 |
| 2-thienyl | 227 ± 3 | -22 ± 3 |
| bromo | 228 ± 2 | -29 ± 2 |
| difluoromethyl | 228 ± 3 | -23 ± 3 |
| carbamoyl | 230 ± 3 | -18 ± 3 |
| fluoromethyl | 230 ± 2 | -22 ± 2 |
| cyanomethyl | 230 ± 3 | -28 ± 3 |
| carboxy | 234 ± 3 | -15 ± 3 |
| acetamido | 237 ± 3 | -33 ± 3 |